Retro-[4+2] cycloaddition: 6 computed examples (gas phase, electronic energies; products apart; closed-shell steps only; ±0.6 kcal/mol)

(reaction energy; kcal/mol)
CN1CC(=O)N=CN1>>C=NC.N=CN=C=O  5.4
N=C1C[C@H](F)C(F)=N[C@@H]1N>>C=C=N.N/C=N/C(F)=C/F  47.2
CC(=O)C1C=C=NCC1>>C#CN=C.C=CC(C)=O  26.8
C#CCC1=C=CONC1>>C#CCC#CC=O.C=N  -25.2
CC1CC=C(F)OC1>>C=CC.C=CC(=O)F  14.7
CC1(P)OCC(O)=C=C1F>>C=C(O)C#CF.CC(=O)P  19.6